Addition: 6 computed examples (gas phase, no zero-point energy; relative to separate molecules; closed-shell steps only; ±0.8 kcal/mol)

(barrier, reaction energy; kcal/mol)
C=C=C(N)C#N.O=CC(=O)CCl → C=CC(N)(C#N)O/C(C=O)=C\Cl: 25.0, -18.8
CC(C)=C=C=S.O[C@]1(S)C[C@H]1Cl → CC(C)(C=C=S)S[C@@]1(O)C[C@H]1Cl: 29.8, -29.3
CCOC(=N)Br.O=C(CP)CCl → CCOC(N)(Br)O/C(=C\P)CCl: 34.2, +1.5
CC/C=C/CF.O=CSN=C=S → CCC(/C=C/F)C(=S)NSC=O: 37.9, -16.4
CC(C)=CCF.CCC([SiH3])=S → CC[C@]([SiH3])(S)[C@H](F)C=C(C)C: 53.5, -24.7
O=C1CCBO1.P[C@H]1C[C@]12CO2 → B1CC[C@@H](OP[C@H]2C[C@]23CO3)O1: 72.9, -11.9